Calculated relative energies of isomers, kcal/mol (gas phase, electronic energies; best shapes found)

isomer,energy
C=CP(O)OC1(C)C=COC1,0.0
C=CP1OC(=C)C(C)(CO)O1,0.4 ± 0.8
C=CP(O)OC1(C)COC1=C,17.0 ± 0.8
C#CC(C)(CO)OP(O)C=C,25.9 ± 0.8
C[C@]12[C-]=C[C@H](C[OH+]C1)P(O)O2,68.1 ± 0.8

isomer,energy
NC1=N[C@H](S)C[C@@H]1N,0.0
N=C1N[C@H](S)C[C@@H]1N,3.3 ± 0.6
CC(N)/C(N)=N\C=S,8.8 ± 0.6
N[C@H]1CC=N[C@@]1(N)S,10.7 ± 0.6
NC1=C(N)NC(S)C1,14.4 ± 0.6
NC1=[NH+][C@H]([S-])C[C@@H]1N,16.4 ± 0.6
N[C@H]1C[C@H]2SN2[C@@H]1N,32.9 ± 0.6

isomer,energy
C/N=C(\N)CC(C)CO,0.0
C[C@H]1COC[C@H](N)N1C,12.4 ± 0.6
C=C(N)N(C)C(C)CO,17.8 ± 0.6
C=C([NH-])[NH+](C)C(C)CO,48.6 ± 0.6

isomer,energy
O=NOC1COC1=O,0.0
O=NOC(=O)C1CO1,11.5 ± 0.6
O=C(C1CO1)[N+](=O)[O-],25.4 ± 0.6
O=C=COCON=O,27.7 ± 0.6

isomer,energy
C=CC(O)/N=C(/C)C#N,0.0
C/C(C#N)=N/[C@H]1O[C@@H]1C,7.9 ± 0.6
CC1=C=NC(C)OC=N1,25.9 ± 0.6
C/C=[O+]\[CH-]/N=C(/C)C#N,40.8 ± 2.1
CC(C#N)=[N+]=CC(C)[O-],58.2 ± 2.1

isomer,energy
Cc1ccc(C(=O)CC=O)cc1,0.0
Cc1ccc(C(=O)C2CO2)cc1,24.9 ± 0.5
Cc1ccc([C@H]2O[C@@H]2C=O)cc1,26.1 ± 0.5

isomer,energy
CC(=O)C(=O)O,0.0
O=CCC(=O)O,3.7 ± 0.2
O=C(O)C1CO1,27.1 ± 0.2
O=C1OC1CO,41.1 ± 0.2
O[C@]12OC[C@H]1O2,65.1 ± 0.2
OC(O)=C1CO1,67.0 ± 0.3
OC1(O)[C@H]2O[C@H]21,85.5 ± 0.2
OC1(O)[C@H]2O[C@@H]21,85.5 ± 0.2

isomer,energy
CC1CC1=C=NC(N)=O,0.0
C=CCC=C=NC(=N)O,2.8 ± 0.6
CC1CC1=C=NC(=N)O,14.7 ± 0.6
C/C=C1/C/C1=N\C(=N)O,17.0 ± 0.6

isomer,energy
CC(=O)C(=O)CC=O,0.0
CC(=O)C(=O)C1CO1,24.7 ± 0.3
C=C(O)C(=O)C1CO1,28.8 ± 0.3
CC(=C=O)OCC=O,38.0 ± 0.3

isomer,energy
C[SiH2][C@H]1[C@@H](Cl)CCP[C@@H]1Br,0.0
C[SiH2]/C(Br)=C\C(Cl)CCP,22.7 ± 0.7
C[SiH2]/C(=C\Br)C(Cl)CCP,25.1 ± 0.7
C[SiH2][C@]1(CBr)[C@@H](Cl)[C@@H]1CP,30.4 ± 0.7